Isomers, calculated energies in kcal/mol (gas phase, electronic energies; best shapes found; ±0.8 kcal/mol)

CC1=CSC[C@@]1(C)O[C@@H](F)Cl  0.0
CC/C(OC(F)Cl)=C(/C)C=S  18.3
C[C@@]1(O[C@@H](F)Cl)C[C@@]1(C)C=S  26.8